Lowest calculated barriers found (gas phase, no zero-point energy; reactants and products apart; closed-shell steps only; machine-learned potential)

reaction, barrier, reaction energy (kcal/mol)
C#CC1CP(O)CS1>>C=C=CCP(=[OH+])=C[S-],51.0 ± 0.6,16.1 ± 0.6
C#CC1CP(O)CS1>>C=C1OP2CSC1C2,56.6 ± 0.6,-25.2 ± 0.6
C#CC1CP(O)CS1>>C#CC1C=PCS1.O,64.1 ± 0.6,35.5 ± 0.6
C#CC1CP(O)CS1>>C#CC(C)SCP=O,72.4 ± 0.6,17.8 ± 0.6
C#CC1CP(O)CS1>>C#CC(CP=O)SC,73.2 ± 0.6,17.9 ± 0.6
O=S(=O)(Cl)CCCO.P>>O=S(=O)(CCCO)[PH3]Cl,40.2 ± 0.7,11.5 ± 0.6
O=S(=O)(Cl)CCCO.P>>O=S(O)(P)(Cl)CCCO,61.5 ± 0.6,42.1 ± 0.7
O=S(=O)(Cl)CCCO.P>>O=[SH](Cl)(CCCO)OP,72.8 ± 0.6,40.8 ± 0.6
C=NC(F)CC.CSSCC=O>>CCC(F)NCO/C=C\SSC,28.7 ± 0.8,-7.1 ± 0.8
CSCC(=O)N(C)C>>C=C(O)N(C)C.C=S,52.6 ± 0.6,49.3 ± 0.6
CSCC(=O)N(C)C>>CS/C=C(\O)N(C)C,61.7 ± 0.6,17.2 ± 0.6
CSCC(=O)N(C)C>>C/N=C(\CSC)OC,74.7 ± 0.6,18.2 ± 0.6
CN(CCN)C(=O)Cc1ccco1>>CN(CCN)[C@@H]1C=C2OC=C[C@@H]2O1,91.9 ± 0.9,46.8 ± 0.9
C[C@@]1(Cl)O[C@@H](O)O[C@@H]1CON>>C[C@@](Cl)(OC=O)[C@H](O)CON,45.2 ± 0.8,2.2 ± 0.8
C=C(C)C(Cl)C(C)=S>>CC1=C(Cl)C(C)SC1,51.6 ± 0.6,-19.4 ± 0.6
C=C(C)C(Cl)C(C)=S>>C=C1CS[C@@H](C)[C@@H]1Cl,58.3 ± 2.1,-14.7 ± 0.6
C=C(C)C(Cl)C(C)=S>>C=C1SC(C)(C)C1Cl,58.3 ± 2.1,-4.8 ± 0.6
C=C(C)C(Cl)C(C)=S>>C=C(C)/C(Cl)=C(/C)S,59.9 ± 0.6,-0.3 ± 0.6
C=C(C)C(Cl)C(C)=S>>C=C1SC[C@@H](C)[C@H]1Cl,65.7 ± 0.6,-17.2 ± 0.6
C=C(C)C(Cl)C(C)=S>>CC1=C(Cl)C(C)CS1,66.0 ± 0.6,-19.9 ± 0.6
C=C(C)C(Cl)C(C)=S>>C=C=S.CC(C)=CCl,67.3 ± 0.6,25.4 ± 0.6
C=CCC(=C)C.NCCN=S>>C=C/C=C(\C)CSNCCN,9.2 ± 2.1,-39.6 ± 2.1